Loss of methanethiol, calculated (gas phase, electronic energies; products apart; closed-shell steps only; machine-learned potential)

barrier, reaction energy in kcal/mol
CSC(C)(Cl)N=N → CC(Cl)=[N+]=[N-].CS: 46.1 ± 0.5, 23.1 ± 0.5
CCCC(CS)OC → CC/C=C/OC.CS: 83.4 ± 2.1, 20.2 ± 0.6
CC[C@@]1(SC)NCO[C@@H]1C → CCC1=NCOC1C.CS: 43.4 ± 0.7, 10.9 ± 0.7
CSC1(O)CCOP1 → CS.OC1=POCC1: 61.3 ± 0.6, 19.1 ± 0.6
C=CN(C)C(C)SC → C=CN(C)C=C.CS: 52.3 ± 0.6, 20.5 ± 0.6